Isomers, calculated energies in kJ/mol (gas phase, electronic energies; best shapes found)

| isomer | energy |
|---|---|
| C=C(F)S/C(C)=C/CO | 0 |
| C=C(F)S[C@H](C)[C@H]1CO1 | 49 ± 3 |
| C/C(F)=[S+]\[C-](C)/C=C\O | 115 ± 9 |
| C/C(F)=[S+]\[C-](C)/C=C/O | 126 ± 9 |

| isomer | energy |
|---|---|
| CN[C@@H]1C[C@H](C)C[C@@H]1O | 0 |
| CN[C@H](C)[C@@H]1CCCO1 | 44 ± 3 |
| C=CC[C@H](O)[C@@H](C)NC | 71 ± 3 |

| isomer | energy |
|---|---|
| C#C/C(=C\CC)N(C)O | 0 |
| C=C=C(/C=C\C)N(C)O | 3 ± 3 |
| C=C=C(C1CC1)N(C)O | 36 ± 3 |

| isomer | energy |
|---|---|
| BOC1C=C(C#C)C(=O)N1 | 0 |
| [BH3-]OC1=[NH+]C(=O)C(C#C)=C1 | 96 ± 3 |
| [BH3-]/[O+]=C(\C=C\C#C)N=C=O | 177 ± 3 |
| [BH3-]/[O+]=C1\C=C(C#C)C(O)=N1 | 190 ± 3 |
| [BH3-][O+]1C(=N)C1C(=C=O)C#C | 416 ± 3 |

| isomer | energy |
|---|---|
| C[C@H]1C=C(S)C(=O)[C@@](C)(F)O1 | 0 |
| C[C@H]1CC(=S)C(=O)[C@@](C)(F)O1 | 31 ± 3 |
| C=C/C=C(/S)C(=O)C(C)(O)F | 64 ± 3 |
| C[C@@H]1O[C@](C)(F)C(O)=C2S[C@@H]21 | 126 ± 3 |
| C[C@@H]1O[C@](C)(F)[C@]2(O)C(=S)[C@H]12 | 139 ± 3 |

| isomer | energy |
|---|---|
| CC(C)=C(F)C(=O)N(C)O | 0 |
| C=C(C)C(F)C(=O)N(C)O | 16 ± 3 |
| C=C1CO[C@H](N(C)O)[C@@H]1F | 95 ± 3 |
| C=C(C)/C(F)=C(\[O-])[NH+](C)O | 123 ± 3 |